Isomers, calculated energies in kcal/mol (gas phase, no zero-point energy; best shapes found; from a machine-learned potential, ±0.5 kcal/mol)

COC(F)(CC#N)C(C)C < COC1(F)CC(=N)C1(C)C < COC1(F)C=C(N)C1(C)C
0.0, 18.7, 21.1

---

Cc1cc[nH]c1Cl < CC(Cl)=C=CC=N < C=C(Cl)C1=CCN1 < C/C(Cl)=C1\C=CN1 < CC(Cl)C1=CC=N1 < C[C@@]1(Cl)C2=[NH+][CH-][C@@H]21
0.0, 42.8, 46.8, 47.6, 73.3, 94.0

---

C=C1C=C(S)C1 < C=C1CC=C1S < C=C1C[C@@H]2S[C@H]12 < C=C1C=CC1S < C=C=CSC=C
0.0, 0.9, 1.6, 3.6, 11.2

---

C=C(CC)CC([SiH2][SiH3])C(=O)F < C=C1C[C@@H]([SiH2][SiH3])[C@@](O)(F)[C@H]1C < C=C(CC[SiH2][SiH3])C(C)C(=O)F
0.0, 0.7, 1.8